Easiest reactions found, calculated (gas phase, electronic energies; products apart; closed-shell steps only; from a machine-learned potential)

CC(=O)NCCC(Cl)c1ccco1
→ CC1=NCC[C@H](Cl)[C@]2(CC=CO2)O1: energy change 19.8 ± 0.9 kcal/mol   activation energy 66.4 ± 0.9 kcal/mol
→ C=C(O)NCCC(Cl)c1ccco1: energy change 28.4 ± 0.9 kcal/mol   activation energy 68.8 ± 0.9 kcal/mol  ([1,3] hydrogen shift)
→ CC(=O)N1CC[C@H](Cl)[C@@H]2OC=C[C@H]21: energy change 14.6 ± 0.9 kcal/mol   activation energy 80.0 ± 0.9 kcal/mol
→ CC(=O)NCC/C(Cl)=C/C=C\C=O: energy change 15.5 ± 0.9 kcal/mol   activation energy 84.3 ± 0.9 kcal/mol
→ C.O=C=NCCC(Cl)c1ccco1: energy change 16.8 ± 0.9 kcal/mol   activation energy 87.7 ± 0.9 kcal/mol  (loss of methane)
→ C=C=CC(=O)C(Cl)CCNC(C)=O: energy change 27.2 ± 0.9 kcal/mol   activation energy 92.7 ± 0.9 kcal/mol

COC(Cl)CCOc1ccccc1
→ C=CC(Cl)OC.O=C1C=CC=CC1: energy change 36.0 ± 0.9 kcal/mol   activation energy 60.5 ± 0.9 kcal/mol
→ C=CC(Cl)OC.Oc1ccccc1: energy change 17.1 ± 0.9 kcal/mol   activation energy 70.0 ± 0.9 kcal/mol
→ C.O=C(Cl)CCOc1ccccc1: energy change -6.9 ± 0.9 kcal/mol   activation energy 87.2 ± 2.2 kcal/mol  (loss of methane)
→ COC(Cl)CC=O.c1ccccc1: energy change 9.1 ± 0.9 kcal/mol   activation energy 104.6 ± 1.0 kcal/mol

CSC(Cl)CCCO
→ C=CCC(Cl)SC.O: energy change 12.5 ± 0.6 kcal/mol   activation energy 72.8 ± 0.6 kcal/mol  (loss of water)
→ CCl.OCCCC=S: energy change 23.1 ± 0.6 kcal/mol   activation energy 83.9 ± 2.1 kcal/mol  (loss of chloromethane)
→ C.OCC/C=C(\S)Cl: energy change 20.1 ± 0.6 kcal/mol   activation energy 88.2 ± 2.1 kcal/mol  (loss of methane)
→ C=O.CCC(Cl)SC: energy change 18.0 ± 0.6 kcal/mol   activation energy 93.8 ± 0.6 kcal/mol  (loss of formaldehyde)

CCC(Cl)c1ccco1
→ C/C=C/c1ccco1.Cl: energy change 14.1 ± 0.6 kcal/mol   activation energy 47.4 ± 0.7 kcal/mol  (loss of hydrogen chloride)
→ CC/C=C1/C=CC(Cl)O1: energy change 11.3 ± 0.6 kcal/mol   activation energy 48.4 ± 0.7 kcal/mol  ([1,5] shift of a group)
→ CC/C(Cl)=C/C=C\C=O: energy change 14.5 ± 0.7 kcal/mol   activation energy 82.1 ± 0.6 kcal/mol
→ Cl[C@H]1CC[C@]12C=CCO2: energy change 23.5 ± 0.6 kcal/mol   activation energy 84.0 ± 0.6 kcal/mol
→ CC/C(Cl)=C1/C=CCO1: energy change 13.9 ± 0.7 kcal/mol   activation energy 86.1 ± 0.7 kcal/mol  ([1,5] hydrogen shift)
→ C=C=CC(=O)C(Cl)CC: energy change 28.3 ± 0.7 kcal/mol   activation energy 91.6 ± 0.6 kcal/mol

ClCCCCl
→ C=CCCl.Cl: energy change 20.4 ± 0.3 kcal/mol   activation energy 63.3 ± 0.4 kcal/mol  (loss of hydrogen chloride)
→ CC(Cl)CCl: energy change -1.5 ± 0.3 kcal/mol   activation energy 76.9 ± 0.4 kcal/mol
→ Cl.ClC1CC1: energy change 27.5 ± 0.3 kcal/mol   activation energy 83.2 ± 0.3 kcal/mol  (loss of hydrogen chloride)
→ C=C.ClCCl: energy change 31.9 ± 0.4 kcal/mol   activation energy 93.6 ± 0.3 kcal/mol  (loss of ethylene)
→ Cl/C=C\CCl.[H][H]: energy change 38.7 ± 0.3 kcal/mol   activation energy 117.1 ± 0.3 kcal/mol  (loss of hydrogen)

ClCCCc1ccc(Cl)cc1
→ C=CCc1ccc(Cl)cc1.Cl: energy change 20.1 ± 0.8 kcal/mol   activation energy 62.3 ± 0.8 kcal/mol  (loss of hydrogen chloride)
→ ClC[C@H]1C[C@@]12C=C[C@H](Cl)C=C2: energy change 39.3 ± 0.8 kcal/mol   activation energy 89.3 ± 0.8 kcal/mol

COC(=O)CCCCl
→ C=CCC(=O)OC.Cl: energy change 20.9 ± 0.6 kcal/mol   activation energy 61.5 ± 0.6 kcal/mol  (loss of hydrogen chloride)
→ COC(=O)CC(C)Cl: energy change -1.1 ± 0.6 kcal/mol   activation energy 74.2 ± 0.6 kcal/mol
→ C=C(O)OC.C=CCl: energy change 52.0 ± 0.6 kcal/mol   activation energy 76.4 ± 0.6 kcal/mol
→ CO.O=C=CCCCl: energy change 43.5 ± 0.6 kcal/mol   activation energy 77.5 ± 0.6 kcal/mol  (loss of methanol)
→ CO/C(O)=C/CCCl: energy change 27.4 ± 0.6 kcal/mol   activation energy 78.5 ± 0.6 kcal/mol  ([1,3] hydrogen shift)
→ COCCCCl.[C-]#[O+]: energy change 26.9 ± 0.6 kcal/mol   activation energy 109.0 ± 0.6 kcal/mol  (loss of carbon monoxide)
→ C=O.O[C]CCCCl: energy change 91.8 ± 0.6 kcal/mol   activation energy 109.4 ± 0.6 kcal/mol  (loss of formaldehyde)

C#CCCCC(Cl)C#N
→ C#CCC/C=C\C#N.Cl: energy change 11.7 ± 0.6 kcal/mol   activation energy 62.4 ± 0.6 kcal/mol  (loss of hydrogen chloride)
→ C#CCC/C=C/C#N.Cl: energy change 12.4 ± 0.6 kcal/mol   activation energy 63.5 ± 0.7 kcal/mol  (loss of hydrogen chloride)
→ C#CCC=C.N=C=CCl: energy change 53.7 ± 0.6 kcal/mol   activation energy 74.6 ± 0.7 kcal/mol
→ N=C1C=C=CCCC1Cl: energy change 7.1 ± 0.6 kcal/mol   activation energy 84.4 ± 0.6 kcal/mol
→ C#CC[C@H]1C[C@@H](Cl)[C]N1: energy change 33.1 ± 0.6 kcal/mol   activation energy 87.4 ± 0.6 kcal/mol

ClCCC(Cl)c1ccccc1
→ C=CC(Cl)c1ccccc1.Cl: energy change 21.0 ± 0.8 kcal/mol   activation energy 64.2 ± 0.8 kcal/mol  (loss of hydrogen chloride)
→ ClC[C@H]1[C@H](Cl)C12C=CCC=C2: energy change 42.9 ± 0.8 kcal/mol   activation energy 89.1 ± 0.8 kcal/mol
→ ClC[C@H]1[C@@H](Cl)C12C=CCC=C2: energy change 43.0 ± 0.8 kcal/mol   activation energy 91.1 ± 0.8 kcal/mol
→ Cl[C@H]1C[C@@H](Cl)C2=CC=CC[C@@H]21: energy change 17.1 ± 0.8 kcal/mol   activation energy 101.2 ± 2.1 kcal/mol

CS(=O)(=O)CC[C@H](Cl)[C@@H]1CO1
→ CS(=O)(=O)C/C=C/C1CO1.Cl: energy change 18.1 ± 0.8 kcal/mol   activation energy 58.8 ± 0.8 kcal/mol  (loss of hydrogen chloride)
→ CS(=O)(O)=CCC(Cl)C1CO1: energy change 44.7 ± 0.8 kcal/mol   activation energy 63.2 ± 0.8 kcal/mol  ([1,3] hydrogen shift)
→ C=S(=O)(O)CCC(Cl)C1CO1: energy change 46.6 ± 0.8 kcal/mol   activation energy 65.4 ± 0.8 kcal/mol  ([1,3] hydrogen shift)
→ CS(=O)(=O)CC/C(Cl)=C\CO: energy change -9.9 ± 0.8 kcal/mol   activation energy 66.6 ± 0.8 kcal/mol
→ CS12(=O)CCC(Cl)C(CO1)O2: energy change 22.9 ± 0.8 kcal/mol   activation energy 69.6 ± 0.8 kcal/mol
→ CS(=O)(=O)CC/C=C1\CO1.Cl: energy change 25.0 ± 0.8 kcal/mol   activation energy 72.7 ± 0.8 kcal/mol  (loss of hydrogen chloride)

CC#CC(Cl)CC
→ CCC=C=C(C)Cl: energy change 0.5 ± 0.5 kcal/mol   activation energy 52.0 ± 0.5 kcal/mol  ([1,3] shift of a group)
→ CC#C/C=C/C.Cl: energy change 13.8 ± 0.5 kcal/mol   activation energy 53.3 ± 0.5 kcal/mol  (loss of hydrogen chloride)
→ C=C=C=CCC.Cl: energy change 26.9 ± 0.5 kcal/mol   activation energy 55.7 ± 0.5 kcal/mol  (loss of hydrogen chloride)
→ C=C.CC=C=CCl: energy change 30.7 ± 0.5 kcal/mol   activation energy 62.2 ± 0.5 kcal/mol  (loss of ethylene)
→ CC#CCC(C)Cl: energy change -3.6 ± 0.5 kcal/mol   activation energy 70.6 ± 0.5 kcal/mol

CSCCC(Cl)Cc1ccccc1
→ CSC/C=C/Cc1ccccc1.Cl: energy change 20.3 ± 0.9 kcal/mol   activation energy 55.5 ± 0.9 kcal/mol  (loss of hydrogen chloride)